Computed reactions and their energies (electronic energies, gas phase; reactants and products apart; machine-learned potential, ±0.7 kcal/mol)

CC1=C(Br)C(C(=S)S)CN1
* CC1=NC[C@H]2C(S)(S)[C@@]12Br, energy change 11.5 kcal/mol
* C=C1NC[C@H]2C(S)(S)[C@@]12Br, energy change 20.0 kcal/mol
* CC1NCC=C1Br.S=C=S, energy change 2.9 kcal/mol
* CC1=NCC=C1Br.S=CS, energy change 16.4 kcal/mol
* CC1=C(Br)CCN1.S=C=S, energy change -3.1 kcal/mol

* * *

O/C=N/[SiH3].O=C1SNC1F
* O=C(O/C=N/[SiH3])C(F)NS, energy change -16.8 kcal/mol
* O.O=C1SN(/C=N/[SiH3])C1F, energy change -2.0 kcal/mol